Easiest reactions found, calculated (gas phase, no zero-point energy; relative to the pair in contact; products in contact; closed-shell steps only; from a machine-learned potential)

# C=NCS.[Br-]

| product | reaction energy (kcal/mol) | barrier (kcal/mol) |
|---|---|---|
| C=NCBr.[SH-] | +31.2 ± 0.4 | 37.4 ± 0.3 |

# C#CCN=C.[Cl-]

| product | reaction energy (kcal/mol) | barrier (kcal/mol) |
|---|---|---|
| C=NC/[C-]=C/Cl | +35.0 ± 0.5 | 36.6 ± 0.5 |
| C=NCCl.[C-]#C | +53.6 ± 0.4 | 62.8 ± 0.4 |

# C=C=CB(O)O.C=[N+]([O-])[O-]

| product | reaction energy (kcal/mol) | barrier (kcal/mol) |
|---|---|---|
| C=C(C=[B-](O)O)O[N+](=C)[O-] | +9.7 ± 0.7 | 18.4 ± 0.7 |

# C#CC/C=N\C.[CH2-]C#N

| product | reaction energy (kcal/mol) | barrier (kcal/mol) |
|---|---|---|
| [CH-]=C(CC#N)C/C=N\C | -9.2 ± 0.7 | 13.8 ± 0.7 |

# C=NC.O=N[O-]

| product | reaction energy (kcal/mol) | barrier (kcal/mol) |
|---|---|---|
| C=NCN=O.[OH-] | +30.6 ± 0.4 | 42.6 ± 0.5 |
| CN(C[O-])N=O | -4.0 ± 0.5 | 43.7 ± 0.4 |
| C=[N-].CON=O | +52.8 ± 0.4 | 56.9 ± 0.5 |
| C/N=C/[O-].N=O | -2.8 ± 2.0 | 86.9 ± 2.0 |

# C/N=C\CC(=O)O.[Cl-]

| product | reaction energy (kcal/mol) | barrier (kcal/mol) |
|---|---|---|
| CNC(Cl)CC(=O)[O-] | -1.5 ± 0.6 | 15.3 ± 0.6 |
| C/C=N\C.O=C=O.[Cl-] | -10.9 ± 0.6 | 36.7 ± 0.6 |
| C/N=C\Cl.C=C([O-])O | +41.6 ± 0.6 | 49.3 ± 0.6 |

# C=NCC(F)F.[OH-]

| product | reaction energy (kcal/mol) | barrier (kcal/mol) |
|---|---|---|
| C=N[CH-]C(F)F.O | -7.5 ± 0.5 | 2.7 ± 0.5 |
| O.[CH-]=NCC(F)F | +9.8 ± 0.5 | 11.9 ± 0.5 |

# C=NCCO.[Cl-]

| product | reaction energy (kcal/mol) | barrier (kcal/mol) |
|---|---|---|
| C=NCCCl.[OH-] | +48.4 ± 0.4 | 56.4 ± 0.4 |
| C=N.[O-]CCCl | +40.0 ± 0.4 | 57.7 ± 0.4 |

# C=NCC1CC1.CC#[O+]

| product | reaction energy (kcal/mol) | barrier (kcal/mol) |
|---|---|---|
| C=CC(CN=C)/[O+]=C/C | -19.0 ± 0.6 | 35.1 ± 0.6 |

# C#CCCN=C.[Br-]

| product | reaction energy (kcal/mol) | barrier (kcal/mol) |
|---|---|---|
| C=NCBr.[CH-]=C=C | +62.3 ± 0.6 | 65.1 ± 0.6 |
| C=NCCBr.[C-]#C | +59.9 ± 0.6 | 68.3 ± 0.5 |
| C=C=CBr.C=N[CH2-] | +73.9 ± 0.8 | 78.3 ± 0.7 |

# C=NCCC.O=N[O-]

| product | reaction energy (kcal/mol) | barrier (kcal/mol) |
|---|---|---|
| C=NCC(C)N=O.[OH-] | +31.3 ± 0.6 | 63.8 ± 0.6 |

# C=NCOC(C)=O.[Br-]

| product | reaction energy (kcal/mol) | barrier (kcal/mol) |
|---|---|---|
| C=NCBr.CC(=O)[O-] | +22.5 ± 0.7 | 31.6 ± 0.6 |